Calculated reaction path (gas phase, electronic energies; ±0.6 kcal/mol)

COC(O)(S)C=C=O → COC(=O)C=C=O.S (loss of hydrogen sulfide)

14
reactant, positions in Å
C 1.58 -1.26 0.29
O 0.17 -1.04 0.37
C -0.29 0.17 -0.10
O 0.29 1.20 0.67
S 0.05 0.47 -1.90
C -1.78 0.15 0.04
C -2.37 1.03 0.83
O -2.89 1.81 1.50
H 1.88 -1.43 -0.74
H 2.13 -0.42 0.71
H 1.77 -2.15 0.87
H 0.33 1.98 0.12
H 1.38 0.44 -1.81
H -2.38 -0.62 -0.42

14
transition state, 23.4 kcal/mol above the reactant
C 1.62 -1.23 0.40
O 0.18 -1.20 0.47
C -0.38 -0.03 0.41
O 0.28 1.06 0.78
S 0.09 0.91 -2.01
C -1.80 -0.03 0.36
C -2.41 1.14 0.56
O -2.96 2.13 0.75
H 1.92 -0.73 -0.52
H 2.04 -0.72 1.26
H 1.88 -2.27 0.39
H 0.44 1.49 -0.15
H 1.37 0.70 -2.35
H -2.38 -0.89 0.09

14
product, -17.3 kcal/mol relative to the reactant
C 1.31 -1.46 0.28
O -0.11 -1.38 0.53
C -0.57 -0.13 0.68
O 0.13 0.86 0.62
S 1.18 1.38 -2.64
C -2.00 -0.13 0.93
C -2.60 1.04 1.11
O -3.13 2.05 1.26
H 1.56 -0.94 -0.64
H 1.86 -1.03 1.11
H 1.51 -2.52 0.18
H 0.98 1.57 -1.33
H 2.33 2.06 -2.64
H -2.59 -1.03 0.98

Bond lengths, start to saddle to product (Å; atoms in order): C3–S5 1.86, 2.63, 4.04; O4–H12 0.96, 1.03, 2.24; S5–H12 2.54, 1.98, 1.34


C=C(C(C)=O)/C(O)=C/C → CC(=O)C1=C(O)C(C)C1 (ring closure (ring of 4))

19
reactant, positions in Å
C -1.71 1.58 -0.29
C -1.06 0.49 0.14
C -1.44 -0.11 1.47
C -0.40 -0.93 2.18
O -2.54 0.10 1.95
C 0.05 -0.11 -0.62
O -0.12 -1.44 -0.97
C 1.18 0.52 -0.94
C 2.30 -0.08 -1.72
H -1.45 2.04 -1.23
H -2.50 2.01 0.32
H 0.50 -0.32 2.33
H -0.10 -1.78 1.56
H -0.78 -1.26 3.14
H -1.06 -1.61 -1.06
H 1.28 1.53 -0.57
H 3.20 -0.17 -1.11
H 2.04 -1.07 -2.09
H 2.56 0.55 -2.57

19
transition state, 35.7 kcal/mol above the reactant
C -1.06 1.35 -0.48
C -0.80 0.16 0.27
C -1.54 -0.26 1.46
C -1.07 -1.51 2.17
O -2.49 0.38 1.87
C 0.43 -0.25 -0.24
O 0.98 -1.48 -0.35
C 1.05 0.87 -0.83
C 1.93 0.78 -2.04
H -1.18 1.28 -1.55
H -1.49 2.23 -0.01
H 0.00 -1.46 2.38
H -1.24 -2.39 1.54
H -1.63 -1.63 3.09
H 0.31 -2.15 -0.15
H 1.18 1.73 -0.19
H 2.97 0.63 -1.74
H 1.65 -0.05 -2.68
H 1.90 1.70 -2.61

19
product, 0.3 kcal/mol relative to the reactant
C -0.45 1.48 -0.36
C -0.53 0.18 0.42
C -1.59 -0.43 1.22
C -1.28 -1.77 1.85
O -2.67 0.11 1.36
C 0.74 -0.16 0.09
O 1.58 -1.18 0.32
C 1.02 1.06 -0.73
C 1.31 0.84 -2.20
H -1.11 1.54 -1.22
H -0.53 2.38 0.24
H -0.42 -1.68 2.52
H -1.04 -2.51 1.08
H -2.14 -2.11 2.42
H 1.14 -1.84 0.86
H 1.77 1.71 -0.27
H 2.26 0.34 -2.34
H 0.53 0.22 -2.65
H 1.34 1.79 -2.73

Changing bonds at start, saddle and product (Å; atoms numbered as listed): C1–C8 3.15, 2.19, 1.57


C[C@@H]1[C@@H]2N(C)[C@]12CN → C=N[C@@]1(CN)C[C@H]1C

20
reactant, positions in Å
C 0.13 -1.31 2.24
C 0.72 -0.75 0.97
C 0.80 0.71 0.68
N -0.66 0.98 0.74
C -1.02 2.18 -0.02
C -0.10 -0.10 -0.11
C -0.33 -0.38 -1.55
N 0.83 -1.07 -2.12
H 0.88 -1.29 3.04
H -0.18 -2.34 2.10
H -0.72 -0.71 2.55
H 1.57 -1.30 0.56
H 1.58 1.41 0.43
H -1.02 3.02 0.66
H -2.02 2.06 -0.43
H -0.32 2.39 -0.84
H -1.26 -0.94 -1.66
H -0.46 0.56 -2.09
H 0.88 -2.01 -1.74
H 0.70 -1.18 -3.12

20
transition state, 73.5 kcal/mol above the reactant
C 0.95 -1.00 2.16
C 0.99 -0.54 0.73
C 0.89 0.92 0.44
N -1.14 0.89 0.66
C -1.36 1.96 -0.15
C -0.24 0.03 -0.01
C -0.45 -0.33 -1.47
N 0.19 -1.60 -1.81
H 1.95 -0.94 2.60
H 0.61 -2.04 2.22
H 0.27 -0.38 2.73
H 1.53 -1.16 0.02
H 0.76 1.52 1.33
H -1.91 2.78 0.28
H -1.50 1.82 -1.22
H 0.20 2.03 -0.31
H -1.53 -0.33 -1.63
H -0.02 0.44 -2.11
H -0.29 -2.36 -1.35
H 0.10 -1.76 -2.81

20
product, -34.9 kcal/mol relative to the reactant
C 0.51 -0.83 2.24
C 0.81 -0.59 0.79
C 1.33 0.73 0.31
N -1.08 1.00 0.67
C -2.15 1.37 0.10
C -0.07 0.30 -0.06
C -0.36 -0.08 -1.50
N 0.74 -0.82 -2.11
H 1.42 -1.12 2.77
H -0.22 -1.63 2.37
H 0.10 0.07 2.70
H 1.21 -1.45 0.26
H 1.40 1.52 1.04
H -2.88 1.91 0.70
H -2.39 1.21 -0.95
H 2.06 0.72 -0.49
H -1.31 -0.63 -1.53
H -0.50 0.84 -2.08
H 0.71 -1.79 -1.84
H 0.65 -0.79 -3.11

Changing bonds at start, saddle and product (Å; atoms numbered as listed): C3–N4 1.49, 2.04, 2.45; C5–H16 1.10, 1.56, 4.30; C3–H16 2.53, 1.51, 1.08